Lowest calculated barriers found (gas phase, electronic energies; reactants and products apart; closed-shell steps only; machine-learned potential)

product, barrier, reaction energy (kJ/mol)

From CC1=NCN1O.COC(=S)CP
CO/C(=C\P)SC1(C)NCN1O	139 ± 4	14 ± 4  (addition)
CO[C@](S)(CP)[C@]1(C)N=CN1O	215 ± 4	-20 ± 4  (addition)
CC1=NCN1OC(=S)CP.CO	223 ± 4	24 ± 4

From CC(C)[C@H](O)O[C@@H](N)O
CC(C)C=O.NC=O.O	129 ± 3	47 ± 3
CC(C)C(O)OC=O.N	155 ± 3	-5 ± 3  (loss of ammonia)
CC(C)C=O.NC(O)O	204 ± 3	56 ± 3
CC(C)C(O)O.N=CO	205 ± 3	49 ± 3

From CCONC(C)=N
CC(=N)N.CC=O	162 ± 2	-137 ± 2  (loss of acetaldehyde)
CCO/N=C(\C)N	169 ± 2	-38 ± 2  ([1,3] hydrogen shift)
C=C.CC(=N)NO	268 ± 2	68 ± 2  (loss of ethylene)
C.CCON=C=N	382 ± 2	103 ± 2  (loss of methane)

From O=C1C(O)=CC2ON12
O=C1C(O)=N[C@H]2O[C@@H]12	119 ± 9	-122 ± 2
O=C1C(O)=CC=[N+]1[O-]	142 ± 9	-7 ± 2  (ring opening)

From C=N[C@H]1C[C@@H]2C[C@]2(N)C1
C=N[C@@H]1CC(=N)[C@@H](C)C1	270 ± 9	-58 ± 3
C=NC1CCCC(=N)C1	352 ± 3	-72 ± 3

From C#CC(=N)SBr.C#CC1=C(C)OO1
CC12C=C(C(=N)SBr)C=C=C1OO2	102 ± 4	-153 ± 4  ([4+2] cycloaddition)
CC1=C(C2=CNC(SBr)=C=C2)OO1	128 ± 4	-217 ± 4  ([4+2] cycloaddition)

From COCC(P)Cl.S=C=C1C2CN12
COC[C@H](Cl)P[C@]1(C=S)[C@H]2CN21	95 ± 4	-167 ± 4  (addition)

From C[C@H]1CC[C@](C)(O)C1
CC1=CCC(C)C1.O	277 ± 1	50 ± 1  (loss of water)
CC1=CC(C)CC1.O	278 ± 1	50 ± 1  (loss of water)
C=C1CCC(C)C1.O	283 ± 1	63 ± 1  (loss of water)
CC(=O)CCC(C)C	346 ± 1	9 ± 1
C.CC1CCC(=O)C1	376 ± 1	26 ± 1  (loss of methane)
C[C@H]1CC[C@H](C)C1O	395 ± 1	13 ± 1
C=C(O)CC(C)CC	452 ± 1	57 ± 1